Loss of hydrogen fluoride, calculated (gas phase, electronic energies; products apart; closed-shell steps only; ±2 kJ/mol)

reaction energy in kJ/mol
N[C@@H](F)[C@H]1CCSO1 → F.N/C=C1\CCSO1: +80
CC(F)C1=NCCS1 → C=CC1=NCCS1.F: +50
F[C@@H]1CO[C@@](F)(C(=S)Br)CN1 → F.FC1(C(=S)Br)CN=CCO1: +52
CCC(Br)OC(C)(C)F → C=C(C)OC(Br)CC.F: +98
FC1CC1(Cl)Cl → ClC1(Cl)C=C1.F: +112
CCC(C)/C(S)=C(/C)F → C=C=C(S)C(C)CC.F: +117
NC[C@@H]1C[C@@]1(F)CN → F.NCC1=CC1CN: +158
O=C1CCC1(F)CCl → F.O=C1CC/C1=C/Cl: +57
C=C(F)C(=O)/C=C\C → C#CC(=O)/C=C\C.F: +121
NCN[C@@H]1N[C@]1(N)F → F.N=C(N)/C=N/CN: -60
C[C@@](O)(F)[C@H](O)C=O → C/C(O)=C(/O)C=O.F: +32
CS[C@@H]1C(=O)C[C@]1(N)F → CSC1C(=O)C=C1N.F: +32
CCCSOC(F)(Cl)CC → C/C=C(\Cl)OSCCC.F: +90
CC1(F)C=C1S → CC1=CC1=S.F: +20
C=C1OCC(F)C1=C → C=c1ccoc1=C.F: +18